Lowest calculated barriers found (gas phase, no zero-point energy; reactants and products apart; closed-shell steps only)

From CN(C)PBr.ClC1=C2SC12
* CN(C)[PH](Br)=C1SC=C1Cl, activation energy -0.16 ± 0.03 eV, ΔE = -2.28 ± 0.03 eV

---

From C=C(N)/C(=N\N)C(=C)N=O
* NC1=C2C(=NON2N)CC1, activation energy 2.36 ± 0.09 eV, ΔE = -0.31 ± 0.03 eV
* C=C(N=O)/C(N=N)=C(/C)N, activation energy 3.15 ± 0.09 eV, ΔE = 0.20 ± 0.03 eV

---

From CNC(=S)SN(O)CCN
* CNC(=S)S.NCCN=O, activation energy 1.28 ± 0.03 eV, ΔE = 0.91 ± 0.03 eV
* CNC(=S)S.NC/C=N\O, activation energy 1.75 ± 0.03 eV, ΔE = 0.28 ± 0.03 eV
* C/N=C(/S)SN(O)CCN, activation energy 1.83 ± 0.03 eV, ΔE = 0.63 ± 0.03 eV
* CNC(=S)S/N=C/CN.O, activation energy 2.55 ± 0.03 eV, ΔE = -1.20 ± 0.03 eV

---

From COC(C)(C)C(C)NS
* C=C(C)C(C)NS.CO, activation energy 2.92 ± 0.03 eV, ΔE = 0.82 ± 0.03 eV
* COC(C)(C)C(C)=N.S, activation energy 3.20 ± 0.03 eV, ΔE = 0.07 ± 0.03 eV
* CC(N(C)S)C(C)(C)O, activation energy 3.48 ± 0.03 eV, ΔE = -0.22 ± 0.03 eV
* C.COC(C)(C)/C=N/S, activation energy 3.85 ± 0.09 eV, ΔE = 0.57 ± 0.03 eV

---

From CC#CC(=S)C(=S)CO
* C=O.CC#CC(S)=C=S, activation energy 2.05 ± 0.03 eV, ΔE = 1.20 ± 0.03 eV
* C=C=C=C(S)C(=S)CO, activation energy 2.25 ± 0.03 eV, ΔE = 0.43 ± 0.03 eV
* CC#CC(=S)/C(S)=C\O, activation energy 2.26 ± 0.09 eV, ΔE = -0.46 ± 0.03 eV
* CC=C=C([S-])C(=S)C=[OH+], activation energy 2.61 ± 0.09 eV, ΔE = 0.98 ± 0.09 eV
* C/C=C1/OCC(=S)C1=S, activation energy 2.61 ± 0.03 eV, ΔE = -0.98 ± 0.03 eV
* CC=C=C1SOCC1=S, activation energy 3.36 ± 0.03 eV, ΔE = 0.15 ± 0.03 eV
* CC1OCC(=S)C2=C1S2, activation energy 3.51 ± 0.03 eV, ΔE = 0.78 ± 0.03 eV

---

From C1=NC2CN2N1.OC(=S)N1CO1
* O[C@@H](SN1C=N[C@@H]2CN21)N1CO1, activation energy 2.71 ± 0.09 eV, ΔE = -0.03 ± 0.04 eV